Calculated reactions, lowest barriers found (gas phase, no zero-point energy; reactants and products apart; closed-shell steps only; from a machine-learned potential, ±1.8 kJ/mol)

Reactant: N=CC[SiH3].NN
Product: N=CC[SiH2]NN.[H][H]
Barrier: 173 kJ/mol
Reaction energy: -34 kJ/mol

Reactant: N=CC[SiH3].NN
Product: NNC(N)C[SiH3]
Barrier: 175 kJ/mol
Reaction energy: -80 kJ/mol

Reactant: N=CC[SiH3].NN
Product: [H][H].[NH-]/C=C/[SiH2][NH2+]N
Barrier: 256 kJ/mol
Reaction energy: 133 kJ/mol

Reactant: N=CC[SiH3].NN
Product: C[SiH3].N=CNN
Barrier: 289 kJ/mol
Reaction energy: -48 kJ/mol

* * *

Reactant: CC(=N)C(C)=O.NN
Product: CC(=N)C(C)(O)NN
Barrier: 106 kJ/mol
Reaction energy: -72 kJ/mol

Reactant: CC(=N)C(C)=O.NN
Product: CC(=O)C(C)(N)NN
Barrier: 186 kJ/mol
Reaction energy: -78 kJ/mol

* * *

Reactant: CC(=N)F.NN
Product: CC(=N)NN.F
Barrier: 124 kJ/mol
Reaction energy: -47 kJ/mol